Calculated reactions, lowest barriers found (gas phase, no zero-point energy; reactants and products apart; closed-shell steps only; machine-learned potential)

Reactions of O/C(=C\F)N1NO1.OCCCO

| product | barrier (kcal/mol) | reaction energy (kcal/mol) |
|---|---|---|
| O=C(CF)N1NO1.OCCCO | 14.7 ± 0.8 | -9.4 ± 0.8 |


Reactions of CC1C=C=C(Cl)CN1

| product | barrier (kcal/mol) | reaction energy (kcal/mol) |
|---|---|---|
| C/C=C/C#CCl.C=N | 39.7 ± 0.6 | +18.3 ± 0.6 |
| C#CC(=C)Cl.CC=N | 41.3 ± 0.6 | +10.8 ± 0.6 |
| C#CC(Cl)CNC=C | 46.6 ± 0.6 | -4.7 ± 0.6 |
| C=C=C(Cl)C/N=C/C | 52.6 ± 0.6 | -9.8 ± 0.6 |
| C=NC(C)CC#CCl | 56.0 ± 0.6 | -1.8 ± 0.6 |
| CC1=CC#CCN1.Cl | 67.1 ± 0.7 | +27.4 ± 0.6 |
| CC1C=C=C=CN1.Cl | 71.8 ± 0.7 | +43.5 ± 0.6 |


Reactions of C=C/N=C/NC.SCS

| product | barrier (kcal/mol) | reaction energy (kcal/mol) |
|---|---|---|
| CN/C=N/CCSCS | 54.3 ± 0.7 | -19.4 ± 0.6 |
| CN/C=N/C(C)C(S)S | 59.7 ± 0.7 | -24.1 ± 0.6 |
| CNC/N=C/CC(S)S | 67.3 ± 2.1 | -9.4 ± 0.6 |


Reactions of ClC1=COCC1

| product | barrier (kcal/mol) | reaction energy (kcal/mol) |
|---|---|---|
| O=CC1(Cl)CC1 | 55.3 ± 2.0 | +3.3 ± 0.4 |
| ClC1[C]OCC1 | 67.8 ± 0.4 | +39.5 ± 0.4 |
| ClC1=C[OH+]C[CH-]1 | 83.4 ± 0.4 | +74.0 ± 0.4 |
| ClCC1=COC1 | 108.8 ± 0.5 | +23.3 ± 0.4 |


Reactions of C=C(C)C(CC)(CO)SBr

| product | barrier (kcal/mol) | reaction energy (kcal/mol) |
|---|---|---|
| C=O.CCC(SBr)=C(C)C | 42.5 ± 0.7 | +15.5 ± 0.7 |
| C=C(C)C(CC)SBr.C=O | 92.5 ± 0.7 | +18.1 ± 0.7 |
| C[C@@H]1CCC[C@@]1(CO)SBr | 103.0 ± 0.7 | -16.4 ± 0.7 |


Reactions of C=C(CN)CC1(N)CC1

| product | barrier (kcal/mol) | reaction energy (kcal/mol) |
|---|---|---|
| C=C(C)CN.N=C1CC1 | 63.8 ± 0.6 | +32.8 ± 0.6 |
| C=C1CNC(N)(CC)C1 | 67.0 ± 0.6 | -20.5 ± 0.6 |
| C=CC(N)CC(=C)CN | 67.4 ± 0.8 | -1.4 ± 0.6 |
| C=C(C)CN.NC1=CC1 | 74.2 ± 0.6 | +45.9 ± 0.6 |
| NCC1CNC2(CC2)C1 | 103.9 ± 0.6 | -6.7 ± 0.6 |


Reactions of CSC1N=CCON1

| product | barrier (kcal/mol) | reaction energy (kcal/mol) |
|---|---|---|
| C1=NCCON1.C=S | 48.0 ± 0.6 | +23.7 ± 0.6 |
| C1=CONC=N1.CS | 52.3 ± 0.6 | +20.7 ± 0.6 |
| C1=NC=NOC1.CS | 52.6 ± 2.1 | +12.3 ± 0.6 |
| CSNC1N=CCO1 | 56.3 ± 0.7 | -31.5 ± 0.6 |
| CSC(=N)/N=C\CO | 60.1 ± 2.1 | -34.0 ± 0.6 |
| CSC1[N-]C=CO[NH2+]1 | 60.1 ± 0.6 | +41.9 ± 0.6 |
| C=CNC(N=O)SC | 61.8 ± 0.6 | +16.4 ± 0.6 |


Reactions of CC(C)C(=S)CS

| product | barrier (kcal/mol) | reaction energy (kcal/mol) |
|---|---|---|
| CC(C)C1(S)CS1 | 33.4 ± 0.5 | +1.0 ± 0.5 |
| CC(C)/C(S)=C\S | 55.8 ± 0.5 | +3.5 ± 0.5 |
| C=C(SS)C(C)C | 58.1 ± 2.1 | -0.5 ± 0.5 |
| CC(C)=C(S)CS | 62.2 ± 0.5 | +3.1 ± 0.5 |